Calculated reaction energies (gas phase, electronic energies; reactants and products apart; closed-shell steps only; ±0.6 kcal/mol)

**CC1C[Si]1(C)C.SC1=NC1Br**
1. C[C@@H](C[Si](C)(C)Br)[C@H]1N=C1S; ΔE -76.3 kcal/mol
**C#C[C@@](F)(OCCl)O[C@@H](C)Br**
1. C=C=C(F)OCCl.CC(=O)Br; ΔE 5.0 kcal/mol
2. C=C=C(F)OC(C)Br.O=CCl; ΔE 8.6 kcal/mol
**C/C(O)=C(\C)SCSN**
1. CC(=O)C(C)=S.CSN; ΔE 14.4 kcal/mol
2. CC(=O)C(C)SCSN; ΔE -3.7 kcal/mol
3. CC(C)=C=O.NSCS; ΔE 23.8 kcal/mol
4. C=C=C(C)O.NSCS; ΔE 43.6 kcal/mol
5. C=C=C(C)SCSN.O; ΔE 36.4 kcal/mol  (loss of water)
6. C.CC(=C=O)SCSN; ΔE 19.4 kcal/mol  (loss of methane)
**C=N[SiH](N)C1=CCO1**
1. C=CC(=O)[SiH](N)N=C; ΔE -19.8 kcal/mol  (ring opening)
2. CN1[Si@@H](N)[C@@]12C=CO2; ΔE 17.5 kcal/mol
3. C=N[SiH](N)C1=[O+][CH-]C1; ΔE 41.8 kcal/mol  ([1,2] hydrogen shift)
**CC/C(C=O)=C(/N)C=O**
1. CC/C(=C/O)C(=N)C=O; ΔE 8.1 kcal/mol  ([1,5] hydrogen shift)
2. CC[C@@]1(C=O)C(=N)[C@@H]1O; ΔE 40.1 kcal/mol
3. C=C(C=O)/C(N)=C\OC; ΔE 30.8 kcal/mol  ([1,5] shift of a group)
**CS/C(Cl)=C(/C)O**
1. C/C(O)=[C-]\[S+](C)Cl; ΔE 38.9 kcal/mol  ([1,2] shift of a group)
2. CSC(Cl)C(C)=O; ΔE -4.5 kcal/mol  ([1,3] hydrogen shift)
3. C.CC(=O)C(=S)Cl; ΔE 12.1 kcal/mol  (loss of methane)
4. CC(=O)C(C)(S)Cl; ΔE -7.5 kcal/mol
5. C=C=C(Cl)SC.O; ΔE 36.1 kcal/mol  (loss of water)
6. C.CSC(Cl)=C=O; ΔE 24.5 kcal/mol  (loss of methane)
**FC(CBr)N1O[SiH2]1**
1. F[SiH2]O/N=C/CBr; ΔE -59.3 kcal/mol
2. [O-][SiH2]/[NH+]=C(\F)CBr; ΔE -34.1 kcal/mol
3. [O-][SiH2]/[N+](=C\F)CBr; ΔE -29.3 kcal/mol
4. O[SiH2]/N=C(\F)CBr; ΔE -72.6 kcal/mol
**C[C@@H]1[C@@H](C)C1(Br)C#CCl**
1. C=CC(C)C(Br)=C=CCl; ΔE -9.9 kcal/mol
2. C=C[C@@H](C)[C@@H](Br)C#CCl; ΔE -4.3 kcal/mol